Easiest reactions found, calculated (gas phase, no zero-point energy; reactants and products apart; closed-shell steps only)

C/C=C\[C@]1(N)[C@H](C)C[C@@H]1N

| product | barrier (kcal/mol) | reaction energy (kcal/mol) | kind |
|---|---|---|---|
| C/C=C\C(N)(C=N)C(C)C | 68.2 ± 2.1 | -4.6 ± 0.7 |  |

* * *

NC(=C=C=C=S)CS

| product | barrier (kcal/mol) | reaction energy (kcal/mol) | kind |
|---|---|---|---|
| NC1(C=C=C=S)CS1 | 25.4 ± 2.1 | -7.8 ± 0.6 |  |
| NC(C#CC#[S+])C[S-] | 49.3 ± 2.1 | 40.4 ± 2.1 | [1,3] hydrogen shift |
| N=C(C=C=C=S)CS | 51.9 ± 2.1 | -9.3 ± 0.6 | [1,3] hydrogen shift |
| N/C(C#CC=S)=C\S | 53.5 ± 0.6 | -7.2 ± 0.6 | [1,5] hydrogen shift |

* * *

C1C[SiH2]CSC1

| product | barrier (kcal/mol) | reaction energy (kcal/mol) | kind |
|---|---|---|---|
| C[SiH]1CCCS1 | 69.5 ± 0.4 | -26.1 ± 0.4 |  |
| C=CC[SiH2]CS | 78.8 ± 2.0 | 18.7 ± 0.4 |  |
| CC1C[SiH2]CS1 | 87.4 ± 0.4 | -0.2 ± 0.4 |  |
| CCCSC=[SiH2] | 94.5 ± 0.4 | 44.1 ± 0.4 |  |

* * *

COC(=C=C(C)N)C(O)C=O

| product | barrier (kcal/mol) | reaction energy (kcal/mol) | kind |
|---|---|---|---|
| COC(=C=C(C)N)C=O.[C-]#[O+].[H][H] | 67.2 ± 0.8 | 26.6 ± 0.8 |  |
| C.CO/C(C#CN)=C(/O)C=O | 90.2 ± 0.8 | 23.7 ± 0.8 | loss of methane |
| C=O.COC(=C=C(C)N)C=O | 104.6 ± 0.8 | 21.4 ± 0.8 | loss of formaldehyde |

* * *

C[C@@]12B[C@H]1[C@@H]2F

| product | barrier (kcal/mol) | reaction energy (kcal/mol) | kind |
|---|---|---|---|
| C=C1BCC1F | 31.4 ± 0.4 | -53.2 ± 0.4 |  |

* * *

C=CC(=C)CBr.PCC1N=NO1

| product | barrier (kcal/mol) | reaction energy (kcal/mol) | kind |
|---|---|---|---|
| PCC1ON2CC(CBr)=CCN12 | 28.6 ± 0.8 | -9.0 ± 0.9 | [4+2] cycloaddition |
| C=C(CBr)C(C)N1N=C(CP)O1 | 32.8 ± 0.8 | -18.2 ± 0.8 | addition |
| C/C(=C\CPCC1N=NO1)CBr | 34.8 ± 2.2 | -26.5 ± 0.8 | addition |
| C=CC(CBr)CN1N=C(CP)O1 | 35.9 ± 0.8 | -13.2 ± 0.8 | addition |